Lowest calculated barriers found (electronic energies, gas phase; reactants and products apart; closed-shell steps only)

Start: C[C@](N)(O)[C@H]1C=NCC1
  CC(=O)C1C=NCC1.N   barrier 40 ± 1 kcal/mol, energy change 9 ± 1 kcal/mol  (loss of ammonia)
  C1=CNCC1.CC(=N)O   barrier 50 ± 1 kcal/mol, energy change 16 ± 1 kcal/mol
  CC(=N)C1C=NCC1.O   barrier 58 ± 1 kcal/mol, energy change 13 ± 1 kcal/mol  (loss of water)
  CC([NH3+])(O)C1=C[N-]CC1   barrier 65 ± 1 kcal/mol, energy change 58 ± 1 kcal/mol  ([1,3] hydrogen shift)
  C1=CNCC1.C=C(N)O   barrier 70 ± 1 kcal/mol, energy change 29 ± 1 kcal/mol
  C=C(O)C1C=NCC1.N   barrier 78 ± 1 kcal/mol, energy change 19 ± 1 kcal/mol  (loss of ammonia)
  C.NC(=O)C1C=NCC1   barrier 79 ± 1 kcal/mol, energy change -3 ± 1 kcal/mol  (loss of methane)

Start: B[SiH2]CCC.CCB1NC1Cl
  B[Si@H](CCC)[C@H](Cl)NBCC   barrier 9 ± 1 kcal/mol, energy change -45 ± 1 kcal/mol

Start: C/C=C/[C@]1(C)C[C@H]1SN
  C/C=C/C(C)/C=C/SN   barrier 59 ± 2 kcal/mol, energy change -4 ± 1 kcal/mol
  C=C(/C=C/C)C(C)SN   barrier 68 ± 2 kcal/mol, energy change -8 ± 1 kcal/mol
  C=C/C=C(\C)C(C)SN   barrier 84 ± 1 kcal/mol, energy change -10 ± 1 kcal/mol
  C/C=C/C1(C)C=C1.NS   barrier 98 ± 1 kcal/mol, energy change 52 ± 1 kcal/mol

Start: CC(C)(N)N(O)PS
  CC(C)([NH3+])N=[PH](O)[S-]   barrier 32 ± 1 kcal/mol, energy change -54 ± 1 kcal/mol
  CC(C)(N)/N=P/S.O   barrier 48 ± 1 kcal/mol, energy change -26 ± 1 kcal/mol  (loss of water)

Start: O/C=C1\CCOC1
  O=CC1=CCOC1.[H][H]   barrier 63 ± 1 kcal/mol, energy change 25 ± 1 kcal/mol  (loss of hydrogen)
  O=CC1CCOC1   barrier 65 ± 1 kcal/mol, energy change -8 ± 1 kcal/mol  ([1,3] hydrogen shift)
  C=C(C=O)CCO   barrier 69 ± 1 kcal/mol, energy change -5 ± 1 kcal/mol
  C=C(CO)CC=O   barrier 73 ± 1 kcal/mol, energy change -1 ± 1 kcal/mol
  C=C/C(=C\O)CO   barrier 82 ± 1 kcal/mol, energy change 4 ± 1 kcal/mol
  O=CC1=COCC1.[H][H]   barrier 91 ± 1 kcal/mol, energy change 17 ± 1 kcal/mol  (loss of hydrogen)

Start: C#CS/C(C)=C\O
  C#C.CC(=S)C=O   barrier 48 ± 1 kcal/mol, energy change 16 ± 1 kcal/mol  (loss of acetylene)

Start: CC(C)[SiH](C=S)PO
  CC(C)[SiH]1CSP1O   barrier 30 ± 1 kcal/mol, energy change -32 ± 1 kcal/mol
  CC(C)[Si]1(PO)CS1   barrier 41 ± 1 kcal/mol, energy change -27 ± 1 kcal/mol
  CC(C)[Si@H]1PO[C@H]1S   barrier 42 ± 1 kcal/mol, energy change 4 ± 1 kcal/mol
  CC(C)/[Si](=C/S)PO   barrier 51 ± 2 kcal/mol, energy change 12 ± 1 kcal/mol  ([1,3] hydrogen shift)
  C=CC.OP/[SiH]=C/S   barrier 51 ± 1 kcal/mol, energy change 45 ± 1 kcal/mol  (loss of propene)

Start: CCC(N)/C(C)=C/[SiH3]
  C/C(=C\N)C[SiH3].C=C   barrier 58 ± 1 kcal/mol, energy change 24 ± 1 kcal/mol  (loss of ethylene)
  CC[C@H]1N[C@]1(C)C[SiH3]   barrier 71 ± 1 kcal/mol, energy change 9 ± 1 kcal/mol
  CCC([NH3+])/C(C)=C/[SiH2-]   barrier 73 ± 1 kcal/mol, energy change 67 ± 1 kcal/mol  ([1,5] hydrogen shift)
  CC/C=C(/C)C(N)[SiH3]   barrier 73 ± 2 kcal/mol, energy change 5 ± 1 kcal/mol  ([1,3] shift of a group)
  C/C=C/C(C)=C/[SiH3].N   barrier 78 ± 1 kcal/mol, energy change 10 ± 1 kcal/mol  (loss of ammonia)